Easiest reactions found, calculated (gas phase, no zero-point energy; reactants and products apart; closed-shell steps only)

Reactant: C#CC(O)C(=C)OC
Product: C#C[C@@H]1O[C@@]1(C)OC
Reaction energy: 20 ± 1 kJ/mol
Barrier: 242 ± 1 kJ/mol

Reactant: C#CC(O)C(=C)OC
Product: C=C(OC)C1OC1=C
Reaction energy: 6 ± 1 kJ/mol
Barrier: 318 ± 1 kJ/mol

Reactant: C#CC(O)C(=C)OC
Product: C#COC.C=C=CO
Reaction energy: 198 ± 1 kJ/mol
Barrier: 325 ± 1 kJ/mol

* * *

Reactant: CC(C)P(C)F.COCC1=NNS1
Product: COCC1([PH](C)(F)C(C)C)N=NS1
Reaction energy: 7 ± 4 kJ/mol
Barrier: 85 ± 4 kJ/mol

* * *

Reactant: C#CC(S)C=C.CC1(O)CNS1
Product: C=C[C@@H](S)/C=C/O[C@@]1(C)CNS1
Reaction energy: -123 ± 4 kJ/mol
Barrier: 223 ± 4 kJ/mol

Reactant: C#CC(S)C=C.CC1(O)CNS1
Product: C#C[C@@H](S)[C@H](C)O[C@]1(C)CNS1
Reaction energy: -74 ± 4 kJ/mol
Barrier: 230 ± 4 kJ/mol

* * *

Reactant: O=C(F)N1C=N1
Product: Fc1ncno1
Reaction energy: -138 ± 2 kJ/mol
Barrier: 94 ± 9 kJ/mol

Reactant: O=C(F)N1C=N1
Product: N=C=NC(=O)F
Reaction energy: -246 ± 2 kJ/mol
Barrier: 100 ± 9 kJ/mol

Reactant: O=C(F)N1C=N1
Product: O=C=N/C=N\F
Reaction energy: -74 ± 2 kJ/mol
Barrier: 123 ± 9 kJ/mol

Reactant: O=C(F)N1C=N1
Product: Fc1nnco1
Reaction energy: -156 ± 2 kJ/mol
Barrier: 147 ± 2 kJ/mol

Reactant: O=C(F)N1C=N1
Product: O=C1N2C(F)N12
Reaction energy: 11 ± 2 kJ/mol
Barrier: 171 ± 2 kJ/mol

* * *

Reactant: N=CSCN
Product: C#N.[NH3+]C[S-]
Reaction energy: 158 ± 2 kJ/mol
Barrier: 143 ± 1 kJ/mol

Reactant: N=CSCN
Product: C=N.NC=S
Reaction energy: 63 ± 2 kJ/mol
Barrier: 162 ± 2 kJ/mol

Reactant: N=CSCN
Product: N=C[NH2+]C[S-]
Reaction energy: 136 ± 1 kJ/mol
Barrier: 195 ± 2 kJ/mol

Reactant: N=CSCN
Product: C=N.N=CS
Reaction energy: 109 ± 1 kJ/mol
Barrier: 207 ± 1 kJ/mol

Reactant: N=CSCN
Product: NCNC=S
Reaction energy: -24 ± 1 kJ/mol
Barrier: 218 ± 2 kJ/mol

Reactant: N=CSCN
Product: C#N.NCS
Reaction energy: 56 ± 1 kJ/mol
Barrier: 277 ± 1 kJ/mol

* * *

Reactant: C[C@@H]1OC=C(O)[C@H]1C
Product: C=C[C@H](C)[C@H](O)C=O
Reaction energy: 7 ± 1 kJ/mol
Barrier: 295 ± 2 kJ/mol

Reactant: C[C@@H]1OC=C(O)[C@H]1C
Product: CCC(C)OC=C=O
Reaction energy: 81 ± 1 kJ/mol
Barrier: 368 ± 1 kJ/mol